Computed reactions and barriers (electronic energies, gas phase; relative to separate molecules; closed-shell steps only; machine-learned potential, ±0.6 kcal/mol)

C[CH:3](C)c1cc[o:1][n:2]1 → C[C:3]1(C)/C(=C/C=[O:1])[NH:2]1 (rearrangement): broken O1-N2, C3-H4; formed N2-C3, N2-H4; activation energy 64.6 kcal/mol; energy change 15.4 kcal/mol

CC(C)c1[cH:1]co[n:2]1 → CC(C)C1=[C:1]=CO[NH:2]1 (rearrangement): broken C1-H3; formed N2-H3; activation energy 107.2 kcal/mol; energy change 59.8 kcal/mol

CC(c1c[cH:1]o[n:2]1)[CH3:3] → CC1C2=C[CH2:1]O[N:2]2[CH2:3]1 (rearrangement): broken C3-H4; formed C1-H4, N2-C3; activation energy 115.4 kcal/mol; energy change 52.1 kcal/mol

C#CB(CC)[NH2:1].CC12SN1[CH:3]=[N:2]2 → C#CB(CC)[NH:1][C@H:3]1N2S[C@@]2(C)[NH:2]1 (addition): broken N1-H4; formed N1-C3, H4-N2; activation energy 55.2 kcal/mol; energy change -28.8 kcal/mol